Calculated reaction path (gas phase, no zero-point energy; ±3 kJ/mol)

CNN/C(O)=C/C1=CS1 → CNNC(=O)/C=C1\CS1 ([1,5] hydrogen shift)

Reactant (Å):
C -2.24 1.39 0.49
N -0.88 1.50 1.01
N 0.08 1.51 -0.01
C 0.62 0.30 -0.34
O 1.23 0.37 -1.55
C 0.62 -0.82 0.43
C 1.26 -1.99 -0.04
C 1.81 -2.73 -0.95
S 1.95 -3.53 0.70
H -2.93 1.45 1.33
H -2.49 2.17 -0.23
H -2.35 0.41 0.02
H -0.76 2.35 1.54
H -0.14 2.08 -0.82
H 1.77 -0.42 -1.65
H 0.16 -0.79 1.40
H 2.05 -2.97 -1.97

Transition state (Å), 32 kJ/mol above it:
C -2.30 1.57 0.35
N -0.96 1.42 0.89
N 0.00 1.30 -0.11
C 0.58 0.11 -0.36
O 1.33 0.08 -1.42
C 0.48 -0.99 0.53
C 1.26 -2.04 0.14
C 2.05 -2.28 -0.99
S 2.27 -3.32 0.65
H -2.99 1.75 1.17
H -2.39 2.40 -0.37
H -2.58 0.65 -0.15
H -0.71 2.22 1.47
H 0.08 2.00 -0.83
H 1.99 -0.83 -1.34
H 0.03 -0.86 1.50
H 1.62 -2.90 -1.77

Product (Å), at -167 kJ/mol:
C -2.45 1.38 0.54
N -1.05 1.43 0.93
N -0.19 1.48 -0.17
C 0.55 0.40 -0.57
O 1.09 0.41 -1.67
C 0.66 -0.71 0.39
C 1.41 -1.75 0.05
C 2.25 -2.30 -1.00
S 2.01 -3.29 0.56
H -3.06 1.41 1.44
H -2.74 2.20 -0.12
H -2.64 0.44 0.03
H -0.87 2.24 1.51
H -0.38 2.16 -0.90
H 3.24 -1.88 -1.13
H 0.16 -0.65 1.34
H 1.77 -2.70 -1.88

Bond lengths, start to saddle to product (Å; atoms in order): O5–H15 0.97, 1.13, 3.19; C8–H15 2.41, 1.50, 1.08